Calculated start, saddle point and product (gas phase, no zero-point energy; machine-learned potential, ±1.8 kJ/mol)

C[C@]1(O)N[C@@H]1N → CC(N)(O)C=N

14
reactant, positions in Å
C 0.90 -0.40 1.17
C -0.36 -0.06 0.44
O -1.42 0.32 1.27
N -0.69 -0.88 -0.73
C -0.39 0.58 -0.88
N 0.78 0.99 -1.56
H 1.25 0.45 1.74
H 0.72 -1.24 1.85
H 1.68 -0.72 0.47
H -1.50 -0.35 1.97
H -1.70 -1.01 -0.76
H -1.24 1.22 -1.05
H 1.52 0.31 -1.44
H 0.60 1.05 -2.56

14
transition state, 167 kJ/mol above the reactant
C 0.98 -0.15 1.20
C -0.30 -0.20 0.36
O -1.42 0.18 1.20
N -0.41 -1.42 -0.32
C -0.29 0.88 -0.69
N 0.45 0.70 -1.73
H 1.06 0.79 1.73
H 0.91 -0.97 1.91
H 1.86 -0.30 0.57
H -1.81 -0.66 1.43
H -1.31 -1.43 -0.81
H -0.93 1.75 -0.65
H 0.86 -0.24 -1.77
H 0.47 1.33 -2.51

14
product, -67 kJ/mol relative to the reactant
C 0.94 -0.11 1.16
C -0.25 -0.11 0.22
O -1.45 0.15 0.95
N -0.37 -1.38 -0.44
C -0.16 1.07 -0.73
N -0.02 0.90 -1.98
H 0.95 0.81 1.74
H 0.85 -0.95 1.85
H 1.88 -0.19 0.61
H -1.77 -0.72 1.21
H -0.78 -1.26 -1.36
H -0.26 2.05 -0.25
H 0.55 -1.78 -0.60
H 0.01 1.79 -2.46

Bond lengths, start to saddle to product (Å; atoms in order): N4–C5 1.49, 2.33, 2.48; N6–H13 1.01, 1.03, 3.07; N4–H13 2.61, 2.26, 1.01